Isomers by computed energy, eV (gas phase, electronic energies; best shapes found; ±0.03 eV)

| isomer | energy |
|---|---|
| OB(O)N/C=C/C=C/Cl | 0.00 |
| OB(O)N/C=C\C=C/Cl | 0.03 |
| OB(O)/N=C/C=C/CCl | 0.38 |
| OB(O)/N=C/[C@H]1C[C@@H]1Cl | 0.75 |
| OB(O)N1C=CC1CCl | 0.77 |
| OB(O)NC=C=CCCl | 0.78 |

| isomer | energy |
|---|---|
| ClC[C@H]1C=CN=C2SC=C[C@@H]21 | 0.00 |
| ClC/C=C\C=N/c1cccs1 | 0.39 |
| ClC/C=C1\CN=C2SC=CC21 | 0.47 |
| ClCC=C=C/N=C1\CC=CS1 | 1.52 |
| ClC/C=C\[C]Nc1cccs1 | 1.94 |

| isomer | energy |
|---|---|
| N#CC(=O)CP | 0.00 |
| C=C(C#N)OP | 0.29 |
| N=C1PCC1=O | 0.36 |
| N#CC1(O)CP1 | 0.36 |
| [C-]#[N+]C(=O)CP | 0.70 |
| [O-]C1=C=[NH+]PC1 | 1.16 |

| isomer | energy |
|---|---|
| CCC(=N)CBr | 0.00 |
| C/C=C(/N)CBr | 0.08 |
| CC/C(N)=C\Br | 0.15 |

| isomer | energy |
|---|---|
| C=C1C(=O)CC[C@H]([SiH3])[C@H]1Cl | 0.00 |
| OC1=C2C[SiH2][C@@H](CC1)[C@H]2Cl | 0.36 |
| Cl[C@@H]1[C@@H]2CC[C@@H]3O[C@@]31C[SiH2]2 | 0.63 |
| C[C@]12C(=O)[C@H]1C[C@H]([SiH3])[C@H]2Cl | 0.97 |
| C=C[C@H]([SiH3])[C@@H](Cl)C(C)=C=O | 1.08 |

| isomer | energy |
|---|---|
| FC1=C=C(Br)SCC1 | 0.00 |
| CC(F)(C#CBr)C=S | 0.38 |
| FC1=C=C(SBr)CC1 | 0.56 |

| isomer | energy |
|---|---|
| C/C=C/C(N)=C(C)C | 0.00 |
| C=C(C)/C(N)=C/CC | 0.04 |
| CCC1CC(C)=C1N | 0.31 |

| isomer | energy |
|---|---|
| OB(O)NC1C=CCO1 | 0.00 |
| OC/C=C\C=N\B(O)O | 0.68 |
| OCC=C=CNB(O)O | 1.08 |
| OB(O)/N=C/CC1CO1 | 1.30 |
| C=C/C=C\N(O)B(O)O | 1.91 |

| isomer | energy |
|---|---|
| C=NN(C)C(=O)C#N | 0.00 |
| CN/N=C/N=C=C=O | 2.38 |
| C/N=N/CN=C=C=O | 2.52 |

| isomer | energy |
|---|---|
| N[C@H]1CC(=S)[C@]1(Cl)CF | 0.00 |
| C=C(S)C(Cl)(C=N)CF | 0.01 |
| N[C@H]1C=C(S)[C@]1(Cl)CF | 0.13 |
| [NH3+][C@H]1C=C([S-])[C@]1(Cl)CF | 1.13 |